Computed reactant, transition state and product (gas phase, no zero-point energy; machine-learned potential, ±1.3 kJ/mol)

C#CC(C)(C)C=C=O → C#COC=C=C(C)C ([3,3] sigmatropic shift)

Reactant (Å):
C -1.35 -1.05 1.88
C -0.73 -0.49 1.01
C 0.03 0.19 -0.04
C 1.18 0.99 0.59
C -0.89 1.14 -0.81
C 0.60 -0.84 -1.00
C 0.42 -2.13 -0.87
O 0.25 -3.28 -0.76
H -1.90 -1.55 2.64
H 1.84 0.33 1.16
H 0.79 1.76 1.26
H 1.77 1.47 -0.19
H -1.28 1.91 -0.14
H -0.34 1.63 -1.61
H -1.73 0.60 -1.24
H 1.20 -0.52 -1.85

Transition state (Å), 246 kJ/mol above it:
C -0.98 -1.70 1.25
C -0.74 -0.49 1.04
C -0.14 0.44 0.25
C 1.13 1.09 0.71
C -0.98 1.25 -0.71
C 0.79 -0.97 -1.29
C 0.37 -2.03 -0.78
O -0.23 -2.74 0.03
H -1.45 -2.43 1.88
H 1.74 0.40 1.30
H 0.89 1.95 1.34
H 1.72 1.44 -0.13
H -1.38 2.12 -0.19
H -0.38 1.60 -1.54
H -1.81 0.66 -1.09
H 1.33 -0.43 -2.03

Product (Å), at +162 kJ/mol:
C -0.66 -1.86 0.76
C -0.48 -0.58 0.63
C -0.27 0.71 0.47
C 0.91 1.40 1.08
C -1.20 1.56 -0.34
C 1.22 -1.99 -2.04
C 0.56 -2.38 -1.11
O -0.15 -2.83 -0.12
H -1.23 -2.34 1.54
H 1.53 0.71 1.65
H 0.58 2.21 1.74
H 1.52 1.86 0.30
H -1.60 2.37 0.27
H -0.66 2.02 -1.17
H -2.03 0.98 -0.75
H 1.80 -1.67 -2.87

Bond lengths, start to saddle to product (Å; atoms in order): C3-C6 1.52, 2.28, 3.98; C1-O8 3.80, 1.77, 1.41